Computed reactions and their energies (gas phase, electronic energies; relative to separate molecules; products apart, ions in contact; closed-shell steps only; machine-learned potential)

{"reactant": "CC12OCN(CS1)O2", "reactions_kcal_mol": [{"product": "C=[N+]([O-])CSC(C)=O", "reaction_energy": 4.9, "error": 0.6}, {"product": "C=NOC(C)=S.C=O", "reaction_energy": 30.4, "error": 0.6, "type": "loss of formaldehyde"}, {"product": "C=C1OCN(CS)O1", "reaction_energy": 18.3, "error": 0.6}, {"product": "C=C1ON(CO)CS1", "reaction_energy": 14.7, "error": 0.6}]}

{"reactant": "NCNC#CO", "reactions_kcal_mol": [{"product": "C=N.N=C=CO", "reaction_energy": 6.2, "error": 0.4}, {"product": "N/C=[NH+]/[C-]=C/O", "reaction_energy": 11.4, "error": 0.4, "type": "[1,4] hydrogen shift"}, {"product": "C=NC#CO.N", "reaction_energy": 14.6, "error": 0.4, "type": "loss of ammonia"}, {"product": "N=C=C(O)CN", "reaction_energy": -21.6, "error": 0.4, "type": "[1,3] shift of a group"}, {"product": "NC[NH+]=C=C[O-]", "reaction_energy": -5.7, "error": 0.4, "type": "[1,2] hydrogen shift"}, {"product": "C=N.NC#CO", "reaction_energy": 20.0, "error": 0.4}, {"product": "NC/N=C\\[C]O", "reaction_energy": 16.1, "error": 0.4, "type": "[1,2] hydrogen shift"}]}

{"reactant": "CC[C@H](O)C(C)(C)[C@H]1C[C@@H]1O", "reactions_kcal_mol": [{"product": "CCC(O)C(C)(C)C/C=C/O", "reaction_energy": -8.9, "error": 0.4}, {"product": "CC[C@H](O)C(C)(C)[C@@H](C)C=O", "reaction_energy": -16.8, "error": 0.4}, {"product": "CC(C)[C@H]1C[C@@H]1O.CCC=O", "reaction_energy": 12.6, "error": 0.4}]}

{"reactant": "C/N=C(\\C)CS.CCC(N)NP", "reactions_kcal_mol": [{"product": "CC[C@H](N)NPN(C)[C@@H](C)CS", "reaction_energy": -23.2, "error": 0.8, "type": "addition"}, {"product": "CC[C@H](NP)N[C@@](C)(CS)NC", "reaction_energy": -9.5, "error": 0.8, "type": "addition"}]}

{"reactant": "CCN(CC)OC/C=C(\\C)N", "reactions_kcal_mol": [{"product": "C=CC(C)=[NH2+].CCN([O-])CC", "reaction_energy": 39.1, "error": 2.1, "type": "dissociation"}, {"product": "CCN(CC)OC/[C-]=C(\\C)[NH3+]", "reaction_energy": 69.8, "error": 0.8, "type": "[1,3] hydrogen shift"}, {"product": "CCN(C)COC/C=C(\\C)N", "reaction_energy": -23.2, "error": 0.8}]}

{"reactant": "C=NC=C=C=O.NC(N)O", "reactions_kcal_mol": [{"product": "C=N/C=C/C(=O)NC(N)O", "reaction_energy": -55.6, "error": 0.7, "type": "addition"}]}

{"reactant": "CC/C(=C\\Cl)C(O)NC", "reactions_kcal_mol": [{"product": "CC/C(C=O)=C\\Cl.CN", "reaction_energy": 9.3, "error": 0.6, "type": "loss of methylamine"}, {"product": "CCC(/C=N/C)=C\\Cl.O", "reaction_energy": 6.6, "error": 0.6, "type": "loss of water"}, {"product": "CCC(/C=N\\C)=C\\Cl.O", "reaction_energy": 12.0, "error": 0.6, "type": "loss of water"}, {"product": "CC/C=C\\Cl.CNC=O", "reaction_energy": -1.2, "error": 0.6}, {"product": "CC[C@]1(CCl)O[C@H]1NC", "reaction_energy": 8.9, "error": 0.6}, {"product": "CC[C@]1(CCl)[C@@H](O)N1C", "reaction_energy": 9.9, "error": 0.6}]}

{"reactant": "CSC1=CCCN1N", "reactions_kcal_mol": [{"product": "CSC1=NCC=C1.N", "reaction_energy": -20.8, "error": 0.6, "type": "loss of ammonia"}, {"product": "CSC1=[N+](N)[CH-]CC1", "reaction_energy": 25.5, "error": 0.6, "type": "hydrogen shift"}, {"product": "CSC1=[N+]([NH-])CCC1", "reaction_energy": 4.9, "error": 0.6, "type": "[1,4] hydrogen shift"}, {"product": "CSC1=CCC=N1.N", "reaction_energy": -14.0, "error": 0.6, "type": "loss of ammonia"}]}

{"reactant": "COOC1OC=NN1CO", "reactions_kcal_mol": [{"product": "C[O-].O=C/N=[N+](\\C=O)CO", "reaction_energy": 10.5, "error": 2.1, "type": "loss of methoxide"}, {"product": "C=O.COOC1N=NCO1", "reaction_energy": 28.0, "error": 0.7, "type": "loss of formaldehyde"}, {"product": "COOC(O)N1COC=N1", "reaction_energy": 2.5, "error": 0.7}]}

{"reactant": "CC(C)(CS)C(Br)CO", "reactions_kcal_mol": [{"product": "C=C(Br)C(C)(C)CS.O", "reaction_energy": 12.9, "error": 0.6, "type": "loss of water"}, {"product": "C=S.CC(C)C(Br)CO", "reaction_energy": 27.9, "error": 0.6}, {"product": "CC[C@](C)(S)[C@H](Br)CO", "reaction_energy": 1.5, "error": 0.6}, {"product": "C=O.CC(C)(CS)CBr", "reaction_energy": 21.0, "error": 0.6, "type": "loss of formaldehyde"}, {"product": "CC(O)(Br)C(C)(C)CS", "reaction_energy": -2.9, "error": 0.6}, {"product": "CC(C)(CS)CC(O)Br", "reaction_energy": 1.1, "error": 0.6}]}

{"reactant": "C=CC1=CC(N)OC1", "reactions_kcal_mol": [{"product": "C=C/C(=C/C=N)CO", "reaction_energy": 8.9, "error": 0.6}, {"product": "C=C[C@]12CO[C@@]1(N)C2", "reaction_energy": 31.7, "error": 0.6}, {"product": "C=CC(=C)CC(N)=O", "reaction_energy": -18.3, "error": 0.6}, {"product": "C=C[C@H]1CO[C@@H]2N[C@H]12", "reaction_energy": 20.7, "error": 0.6}]}

{"reactant": "C=C1CCC1=O.O=C1CC=CP1", "reactions_kcal_mol": [{"product": "O=C1CCC1COC1=PC=CC1", "reaction_energy": -14.5, "error": 0.8, "type": "addition"}, {"product": "C[C@]1([C@@H]2C=CC(=O)P2)CCC1=O", "reaction_energy": -30.6, "error": 0.8, "type": "addition"}, {"product": "O=C1C[C@H]2CC3=C(CC3)O[C@H]2P1", "reaction_energy": -18.0, "error": 0.8, "type": "[4+2] cycloaddition"}, {"product": "O=C1C[C@H]2OC3=C(CC3)C[C@H]2P1", "reaction_energy": -21.1, "error": 0.8, "type": "[4+2] cycloaddition"}, {"product": "C=C(CC)C(=O)P1C=CCC1=O", "reaction_energy": -32.4, "error": 0.8}, {"product": "O=C1CCC1CP1C=CCC1=O", "reaction_energy": -29.9, "error": 0.8, "type": "addition"}]}